Calculated reaction energies (gas phase, no zero-point energy; products apart; closed-shell steps only; from a machine-learned potential, ±0.03 eV)

Start: C/C(=C\S)C(C)(O)C(C)C
1. C=C(/C(C)=C/S)C(C)C.O; ΔE 0.60 eV  (loss of water)
2. C.C/C(=C\S)C(=O)C(C)C; ΔE 0.17 eV  (loss of methane)
3. CC(=O)/C(C)=C/S.CCC; ΔE 0.28 eV